COCCCl with 14 partners: lowest computed barriers found (electronic energies, gas phase; relative to separate molecules; products apart, ions in contact; closed-shell steps only; from a machine-learned potential)

- ozone → COC(CCl)OOO (barrier 70 ± 9 kJ/mol, reaction energy -214 ± 2 kJ/mol)
- methylborane → CBCOCCCl.[H][H] (barrier 104 ± 2 kJ/mol, reaction energy 7 ± 2 kJ/mol)
- dimethylborane → CB(C)COCCCl.[H][H] (barrier 133 ± 2 kJ/mol, reaction energy 10 ± 2 kJ/mol)
- methylenetrimethylphosphorane → COC(CCl)P(C)(C)(C)C (barrier 160 ± 3 kJ/mol, reaction energy 11 ± 3 kJ/mol)
- nitrone → COCC(Cl)CN(C)O (barrier 178 ± 3 kJ/mol, reaction energy -88 ± 3 kJ/mol)
- formonitrile oxide → COC(/C=N\O)CCl (barrier 210 ± 3 kJ/mol, reaction energy -141 ± 2 kJ/mol)
- 1,3-butadiene → C=C[C@H](C)[C@H](CCl)OC (barrier 219 ± 9 kJ/mol, reaction energy -88 ± 3 kJ/mol)
- hydrogen chloride → CO.ClCCCl (barrier 221 ± 2 kJ/mol, reaction energy -8 ± 2 kJ/mol)
- hydroxyborane → C.OBOCCCl (barrier 225 ± 2 kJ/mol, reaction energy -231 ± 2 kJ/mol)
- hydroxylamine → COCCNO.Cl (barrier 237 ± 2 kJ/mol, reaction energy -13 ± 2 kJ/mol)
- hydrogen fluoride → COCCF.Cl (barrier 245 ± 2 kJ/mol, reaction energy 28 ± 2 kJ/mol)
- methyl vinyl ether → COC1CCC[O+]1C.[Cl-] (barrier 277 ± 3 kJ/mol, reaction energy 11 ± 3 kJ/mol)
- silane → CCCl.CO[SiH3] (barrier 277 ± 2 kJ/mol, reaction energy -160 ± 2 kJ/mol)
- ethanol → C=CO.CCOC.Cl (barrier 296 ± 2 kJ/mol, reaction energy 57 ± 2 kJ/mol)